Calculated reaction energies (gas phase, no zero-point energy; reactants and products apart; from a machine-learned potential, ±0.6 kcal/mol)

C=C(N)C(O)(C=N)CO
→ C/C(N)=C(/O)C=N.C=O: ΔE = 18.4 kcal/mol
→ CC(=N)C(O)(C=N)CO: ΔE = -3.3 kcal/mol
C[C@@]1(N)NN[C@](O)(F)S1
→ CC1(N)NNC(=O)S1.F: ΔE = -6.1 kcal/mol
→ CC(N)(S)NNC(=O)F: ΔE = -8.7 kcal/mol
→ CC(N)(S)N/N=C(\O)F: ΔE = 5.5 kcal/mol
→ CC1=NNC(O)(F)S1.N: ΔE = 1.8 kcal/mol
→ N[C@H]1CS[C@@](O)(F)NN1: ΔE = 3.8 kcal/mol
N=C1CC(F)O1.O=C(Cl)NO
→ Cl.O=C(/N=C1\CC(F)O1)NO: ΔE = -8.8 kcal/mol
→ ON[C@@](O)(Cl)NC1=C[C@H](F)O1: ΔE = 17.6 kcal/mol
CCOC(=O)C1=NCC1
→ C=NC(=C)C(=O)OCC: ΔE = -3.4 kcal/mol
→ C=C.O=C(O)C1=NCC1: ΔE = 17.2 kcal/mol